Easiest calculated reactions found for COCOCCC#N, by partner (gas phase, electronic energies; relative to separate molecules; products apart, ions in contact; closed-shell steps only)

| partner | products | barrier (kcal/mol) | reaction energy (kcal/mol) |
|---|---|---|---|
| dimethylborane | CBC.CCC#N.COC=O | 84 ± 1 | -12 ± 1 |
| hydrogen cyanide | COCOCC=C=NC=N | 47 ± 1 | 22 ± 1 |
| N,N-dimethylvinylamine | COC[O-].C[N+](C)=CCCCC#N | 60 ± 1 | 19 ± 1 |
| silane | COCOCC/C=N/[SiH3] | 56 ± 1 | -17 ± 1 |
| phosphine | COCOCCC(=N)P | 57 ± 1 | -2 ± 1 |
| nitrone | COCOCCC1=NCN(C)O1 | 18 ± 1 | -22 ± 1 |
| water | COCOCCC(=N)O | 59 ± 1 | -7 ± 1 |
| vinyl alcohol | COCOCCC(=N)CC=O | 29 ± 1 | -12 ± 1 |
| hydrogen chloride | COCOCCC(=N)Cl | 41 ± 1 | -2 ± 1 |
| methyl hydroperoxide | COCOCCC(=N)OOC | 51 ± 1 | -9 ± 1 |
| trimethylphosphine | CCP(C)C.N#CCCOCO | 99 ± 2 | -8 ± 1 |
| cyclopentadiene | COCOCCC(=N)C1C=CC=C1 | 37 ± 1 | -6 ± 1 |
| methanol | COCOCCC(=N)OC | 52 ± 1 | -11 ± 1 |